Computed barriers for different R in [R]c1ccco1 with hydrogen fluoride (addition) (gas phase, no zero-point energy; relative to separate molecules; lowest routes found; from a machine-learned potential, ±0.6 kcal/mol)

R = carbamoyl: F.NC(=O)c1ccco1 → NC(=O)C1(F)CC=CO1

barrier, reaction energy (kcal/mol)
R = phenoxy, 36.8, -9.9
R = allyl, 44.3, -4.0
R = carboxymethyl, 45.5, -3.9
R = aminomethyl, 46.0, -4.8
R = carbamoyl, 46.9, +1.2
R = vinyl, 49.2, +2.3
R = carboxy, 54.6, +3.7